Calculated barriers (gas phase, no zero-point energy; closed-shell steps only)

# Br[C@@H]1C[C@@]2(CP2)C1

| product | barrier (eV) | kind |
|---|---|---|
| Br.C1=CC2(C1)CP2 | 2.59 ± 0.02 | loss of hydrogen bromide |
| PCC1=CC(Br)C1 | 2.88 ± 0.09 |  |

# O=[N+]([O-])/C=C/B(O)O

| product | barrier (eV) | kind |
|---|---|---|
| C#CB(O)O.O=NO | 2.26 ± 0.02 |  |
| O=NO/C=C/B(O)O | 2.44 ± 0.02 | [1,2] shift of a group |
| [O-]/[N+](O)=C/C1OB1O | 2.63 ± 0.02 |  |
| [O-][N+](O)=C=CB(O)O | 2.72 ± 0.02 | [1,3] hydrogen shift |

# C/C(O)=C(\N)CC(N)(O)F

| product | barrier (eV) | kind |
|---|---|---|
| C/C(O)=C(\N)CC(=O)F.N | 1.62 ± 0.03 | loss of ammonia |
| C[C@H](O)[C@](N)(F)CC(N)=O | 1.67 ± 0.03 |  |
| C/C(O)=C(\N)CC(=N)F.O | 3.03 ± 0.03 | loss of water |